Isomers by computed energy, eV (gas phase, no zero-point energy; best shapes found; from a machine-learned potential, ±0.03 eV)

isomer,energy
NC/N=C1\COB(O)C1Br,0.00
C=NC(=N)C(Br)B(O)OC,0.35
COB(O)C(Br)C1=NCN1,0.77
COB([O-])C(Br)C#[N+]CN,2.08

---

isomer,energy
OCC(O)C(O)=S,0.00
OC/C(O)=C(/O)S,0.48
OC[C@@]1(O)S[C@@H]1O,0.50